Easiest reactions found, calculated (gas phase, electronic energies; relative to separate molecules; products apart, ions in contact; closed-shell steps only)

CC(Br)(CN)CN
1. CC1(CN)C[NH2+]1.[Br-]; reaction energy +27.5 ± 0.5 kcal/mol, Ea = 36.0 ± 0.5 kcal/mol  (loss of bromide)
2. Br.C/C(=C/N)CN; reaction energy +19.4 ± 0.5 kcal/mol, Ea = 44.6 ± 0.5 kcal/mol  (loss of hydrogen bromide)
3. Br.C=C(CN)CN; reaction energy +26.2 ± 0.5 kcal/mol, Ea = 46.6 ± 0.5 kcal/mol  (loss of hydrogen bromide)
4. NCC(CN)CBr; reaction energy +5.2 ± 0.5 kcal/mol, Ea = 58.8 ± 0.5 kcal/mol
5. C=N.CC(Br)CN; reaction energy +25.2 ± 0.5 kcal/mol, Ea = 107.6 ± 0.5 kcal/mol

CC1(C)O[C@@H]2[C@H]1[C@@]2(N)CBr
1. CC(C)=CC(N)(C=O)CBr; reaction energy -26.0 ± 0.7 kcal/mol, Ea = 35.6 ± 2.1 kcal/mol

CC(CBr)C[SiH2]F
1. Br.C=C(C)C[SiH2]F; reaction energy +18.2 ± 0.5 kcal/mol, Ea = 56.8 ± 0.5 kcal/mol  (loss of hydrogen bromide)
2. CC(Br)CC[SiH2]F; reaction energy -1.3 ± 0.5 kcal/mol, Ea = 66.2 ± 0.6 kcal/mol
3. CC(C)C[SiH](F)Br; reaction energy -37.6 ± 0.5 kcal/mol, Ea = 69.0 ± 0.5 kcal/mol
4. CC1CC1.F[SiH2]Br; reaction energy +4.2 ± 0.5 kcal/mol, Ea = 69.9 ± 0.5 kcal/mol
5. C=C(C)CBr.F[SiH3]; reaction energy +31.0 ± 0.5 kcal/mol, Ea = 74.5 ± 0.6 kcal/mol
6. CC(C=[SiH2])CBr.F; reaction energy +82.6 ± 0.5 kcal/mol, Ea = 86.2 ± 0.5 kcal/mol  (loss of hydrogen fluoride)
7. F[Si@H]1C[C@H](CBr)C1.[H][H]; reaction energy +28.6 ± 0.5 kcal/mol, Ea = 86.4 ± 0.5 kcal/mol  (loss of hydrogen)
8. CC(C)C(Br)[SiH2]F; reaction energy -0.5 ± 0.5 kcal/mol, Ea = 101.3 ± 0.6 kcal/mol

NC1=C(N)N=C=CSC1
1. C=C(N)C1(N)N=C1C=S; reaction energy +10.7 ± 0.7 kcal/mol, Ea = 25.6 ± 0.9 kcal/mol  ([3,3] sigmatropic shift)
2. N#CCSCC(N)=C=N; reaction energy -11.2 ± 0.7 kcal/mol, Ea = 50.1 ± 0.7 kcal/mol
3. NC1=NC#CSCC1N; reaction energy +7.8 ± 0.6 kcal/mol, Ea = 51.8 ± 0.6 kcal/mol  ([1,5] hydrogen shift)
4. N=C1CSCC2=NC12N; reaction energy -2.8 ± 0.7 kcal/mol, Ea = 54.7 ± 0.7 kcal/mol

C=C(CC)NC.C[C@@H](N)[C@@H](S)Br
1. CC[C@](C)(C[C@@H](N)[C@@H](S)Br)NC; reaction energy -14.6 ± 0.8 kcal/mol, Ea = 69.7 ± 0.8 kcal/mol  (addition)

C[C@@H]1ON[C@@H](O/N=C\Cl)O1
1. CC1OC=NO1.O/N=C\Cl; reaction energy +7.3 ± 0.7 kcal/mol, Ea = 46.6 ± 0.7 kcal/mol

C=C(N)C(C)(C)C(C=N)CC
1. CC[C@@H]1C(=N)C[C@H](N)C1(C)C; reaction energy -19.0 ± 0.8 kcal/mol, Ea = 56.1 ± 0.8 kcal/mol
2. CC[C@@H]1C=N[C@](C)(N)C1(C)C; reaction energy -19.1 ± 0.8 kcal/mol, Ea = 60.1 ± 0.8 kcal/mol
3. CCC1=CNC(C)(N)C1(C)C; reaction energy -15.5 ± 0.8 kcal/mol, Ea = 62.3 ± 0.8 kcal/mol
4. CCC(C=N)C(C)(C)C(C)=N; reaction energy -4.0 ± 0.8 kcal/mol, Ea = 66.1 ± 0.8 kcal/mol  ([1,3] hydrogen shift)
5. C#N.C=C(N)C(C)(C)CCC; reaction energy +7.0 ± 0.8 kcal/mol, Ea = 101.1 ± 0.8 kcal/mol  (loss of hydrogen cyanide)

NOCOC(Cl)=C1CC1
1. ClC1(C2CC2)NOCO1; reaction energy -29.6 ± 0.6 kcal/mol, Ea = 53.4 ± 0.7 kcal/mol
2. Cl[C-]1OCO[NH2+]C12CC2; reaction energy +44.5 ± 0.6 kcal/mol, Ea = 54.8 ± 0.6 kcal/mol  (ring closure (ring of 6))
3. NO/C=[O+]/[C-](Cl)C1CC1; reaction energy +39.1 ± 0.7 kcal/mol, Ea = 56.4 ± 0.7 kcal/mol  ([1,4] hydrogen shift)
4. NOCC1(C(=O)Cl)CC1; reaction energy -37.0 ± 0.6 kcal/mol, Ea = 59.6 ± 2.1 kcal/mol  ([1,3] shift of a group)
5. C=O.NC1(C(=O)Cl)CC1; reaction energy -55.1 ± 0.6 kcal/mol, Ea = 66.8 ± 0.7 kcal/mol  (loss of formaldehyde)

OC1=NCC1.SC1=CSCN1
1. O=C1CCN1.SC1=CSCN1; reaction energy -15.8 ± 0.8 kcal/mol, Ea = -0.1 ± 0.8 kcal/mol
2. O[C@@H]1CCN1[C@H]1SCNC1=S; reaction energy -27.3 ± 0.8 kcal/mol, Ea = 32.7 ± 0.8 kcal/mol  (addition)
3. O[C@@]1([C@]2(S)CSCN2)CC=N1; reaction energy -16.7 ± 0.8 kcal/mol, Ea = 44.0 ± 0.8 kcal/mol  (addition)

CC12C[SiH]1[BH-](Cl)C(N)=[S+]2
1. C[C@@]12C[Si@@H]1B(Cl)[C@@H](N)S2; reaction energy +13.0 ± 0.6 kcal/mol, Ea = 19.3 ± 0.6 kcal/mol  ([1,2] hydrogen shift)
2. C=C(C)[SiH]1[S+]=C(N)[BH-]1Cl; reaction energy -21.6 ± 0.6 kcal/mol, Ea = 30.4 ± 0.6 kcal/mol
3. CC12CC(=[NH2+])[BH-](Cl)[SiH]1S2; reaction energy -24.4 ± 0.6 kcal/mol, Ea = 50.6 ± 0.7 kcal/mol
4. C=C1C[SiH2][BH-](Cl)C(N)=[S+]1; reaction energy -5.5 ± 0.6 kcal/mol, Ea = 53.0 ± 0.6 kcal/mol
5. C[C@@]12C[Si@@H]1BC(=N)S2.Cl; reaction energy +53.5 ± 0.6 kcal/mol, Ea = 59.9 ± 0.6 kcal/mol  (loss of hydrogen chloride)

CCNC=C=C(S)N=S
1. CCNC#C/C(S)=N\S; reaction energy -16.8 ± 0.7 kcal/mol, Ea = 7.2 ± 0.6 kcal/mol  ([1,5] hydrogen shift)
2. CCN/C=C1\S2=NC12S; reaction energy -35.0 ± 0.7 kcal/mol, Ea = 9.9 ± 2.1 kcal/mol
3. CCNc1cc(S)ns1; reaction energy -72.1 ± 0.7 kcal/mol, Ea = 14.1 ± 0.7 kcal/mol
4. CCN/C=C1/S/C1=N\S; reaction energy -19.3 ± 0.6 kcal/mol, Ea = 14.4 ± 2.2 kcal/mol
5. CCN/C=C1\C(=S)N1S; reaction energy -1.1 ± 0.7 kcal/mol, Ea = 17.1 ± 0.7 kcal/mol
6. CCN/C=C/C(=S)N=S; reaction energy -24.9 ± 2.1 kcal/mol, Ea = 31.6 ± 2.1 kcal/mol  ([1,3] hydrogen shift)
7. CC[N-]C=C=C(S)N=[SH+]; reaction energy +27.8 ± 0.7 kcal/mol, Ea = 32.8 ± 2.1 kcal/mol  ([1,6] hydrogen shift)

CC(=S)ON.CON(C)N=O
1. CC(=S)ONN=O.CNOC; reaction energy +8.6 ± 0.8 kcal/mol, Ea = 40.5 ± 0.8 kcal/mol
2. CON(C)N(O)NOC(C)=S; reaction energy +12.8 ± 0.8 kcal/mol, Ea = 51.2 ± 0.8 kcal/mol  (addition)
3. CON(C)SC(C)(N=O)ON; reaction energy +6.6 ± 0.8 kcal/mol, Ea = 56.3 ± 0.9 kcal/mol